Calculated barriers (gas phase, electronic energies; relative to separate molecules; ±4 kJ/mol)

reactant: C=NCC1(F)CC=CO1
product: C=N/C=C1\CC=CO1.F
barrier: 225 kJ/mol

reactant: C=NCC1(F)CC=CO1
product: C=NC.Fc1ccco1
barrier: 233 kJ/mol

reactant: C=NCC1(F)CC=CO1
product: C=NCC(F)/C=C\C=O
barrier: 321 kJ/mol

reactant: O=C(Br)SNO.SC1CC=CO1
product: O=C(Br)SNO.O=CCCC=S
barrier: 142 kJ/mol

reactant: O=C(Br)SNO.SC1CC=CO1
product: O=C(Br)SN(O)[C@@H]1CC[C@@H](S)O1
barrier: 161 kJ/mol

reactant: O=C(Br)SNO.SC1CC=CO1
product: ONS[C@@](O)(Br)S[C@@H]1CC=CO1
barrier: 188 kJ/mol

reactant: O=C(Br)SNO.SC1CC=CO1
product: O=C(Br)SNO[C@@H]1CO[C@H](S)C1
barrier: 238 kJ/mol

reactant: O=C(Br)SNO.SC1CC=CO1
product: O=C(Br)SNO[C@@H]1CO[C@@H](S)C1
barrier: 240 kJ/mol